Computed reactant, transition state and product (gas phase, no zero-point energy; machine-learned potential, ±0.8 kcal/mol)

CCBN(C=O)/C(Cl)=N/CC → C/C=[NH+]/[C-](Cl)N(BCC)C=O

23
reactant, positions in Å
C 3.1 -1.5 1.8
C 1.6 -1.2 2.0
B 1.0 -0.3 0.9
N -0.3 0.2 1.0
C -1.2 0.0 2.1
O -2.3 0.4 2.1
C -0.9 1.0 -0.1
Cl -1.0 2.7 0.3
N -1.2 0.5 -1.2
C -1.7 1.3 -2.3
C -1.7 0.5 -3.6
H 3.7 -0.6 1.7
H 3.2 -2.0 0.8
H 3.5 -2.2 2.5
H 1.0 -2.1 2.1
H 1.5 -0.7 3.0
H 1.6 -0.0 -0.1
H -0.7 -0.5 2.9
H -2.7 1.6 -2.0
H -1.1 2.2 -2.4
H -0.7 0.1 -3.8
H -2.3 -0.4 -3.5
H -2.1 1.1 -4.4

23
transition state, 68 kcal/mol above the reactant
C 2.9 -1.3 2.6
C 1.6 -0.7 2.4
B 1.5 0.2 1.1
N 0.3 0.3 0.3
C -0.9 -0.3 0.5
O -2.0 0.3 0.4
C 0.2 1.0 -0.9
Cl 0.6 2.7 -1.0
N -0.7 0.4 -1.7
C -1.8 0.9 -2.2
C -2.5 0.2 -3.2
H 3.7 -0.6 2.7
H 3.2 -2.0 1.9
H 2.9 -1.8 3.6
H 0.8 -1.4 2.4
H 1.3 0.0 3.2
H 2.5 0.9 0.7
H -0.9 -1.4 0.7
H -2.2 0.6 -0.7
H -1.9 2.0 -2.2
H -2.1 0.4 -4.2
H -2.5 -0.9 -3.1
H -3.6 0.5 -3.2

23
product, 38 kcal/mol relative to the reactant
C 2.9 -1.2 2.8
C 1.5 -0.6 2.5
B 1.3 0.0 1.1
N 0.2 -0.1 0.3
C -0.7 -1.2 0.5
O -1.6 -1.5 -0.2
C 0.1 0.7 -0.9
Cl 0.7 2.3 -0.8
N -1.1 0.6 -1.6
C -1.7 1.4 -2.5
C -2.8 1.0 -3.3
H 3.7 -0.4 2.5
H 3.1 -2.0 2.1
H 3.1 -1.5 3.8
H 0.8 -1.4 2.8
H 1.4 0.2 3.2
H 2.2 0.7 0.7
H -0.5 -1.7 1.4
H -1.6 -0.3 -1.5
H -1.2 2.4 -2.6
H -2.5 0.7 -4.3
H -3.3 0.1 -2.8
H -3.6 1.8 -3.4

Bond lengths, start to saddle to product (Å; atoms in order): C10–H19 1.09, 1.59, 2.02; N9–H19 2.07, 1.89, 1.03